Isomers, calculated energies in kcal/mol (gas phase, electronic energies; best shapes found)

isomer,energy
C=C1C(=N)COC/C1=N/O,0.0
CC1=C(N)COC=C1N=O,5.2 ± 2.1
CC1=C(N=O)COCC1=N,7.0 ± 2.1
C=C1C(=[NH2+])COC/C1=N\[O-],34.6 ± 2.1

---

isomer,energy
O=C(CF)C(=O)CBr,0.0
O=C(F)CC1(Br)CO1,2.2 ± 0.6
O=C(CF)C1(Br)CO1,24.5 ± 0.6
O/C(=C/F)C1(Br)CO1,33.5 ± 0.6